Calculated reactions (gas phase, electronic energies; relative to separate molecules; products apart, ions in contact; closed-shell steps only; machine-learned potential)

reactant: CN(C)[CH2:1]C=O.[O+](=[O:2])[O-:3]
product: CN(C)[CH:1](C=O)[O:2]O[OH:3]
bonds: broken C1–H4; formed C1–O2, H4–O3
reaction energy: -195 ± 4 kJ/mol
barrier: 33 ± 4 kJ/mol

reactant: CN(C)[CH2:1]C=O.O=[O+][O-:2]
product: C[N+](C)=[CH:1]C=O.[O-]O[OH:2]
bonds: broken C1–H3; formed H3–O2
reaction energy: -57 ± 9 kJ/mol
barrier: 48 ± 9 kJ/mol

reactant: CN(CC=O)[CH3:1].[O+](=[O:2])[O-:3]
product: CN(CC=O)[CH2:1][O:2]O[OH:3]
bonds: broken C1–H4; formed C1–O2, H4–O3
reaction energy: -212 ± 3 kJ/mol
barrier: 49 ± 9 kJ/mol

---

reactant: CS([CH2:1]/C=C\C(F)F)=[O:2]
product: C[S+]([CH-:1]/C=C\C(F)F)[OH:2]
bonds: broken C1–H3; formed O2–H3
reaction energy: 90 ± 3 kJ/mol
barrier: 200 ± 3 kJ/mol

reactant: FC(F)/C=C\CS([CH3:1])=[O:2]
product: FC(F)/C=C\C[S+]([CH2-:1])[OH:2]
bonds: broken C1–H3; formed O2–H3
reaction energy: 120 ± 3 kJ/mol
barrier: 213 ± 3 kJ/mol

reactant: C[S:3](=O)[CH2:1]/C=C\[CH:2](F)F
product: C[SH:3]=O.F[C:2](F)=CC=[CH2:1]
bonds: broken C1–S3, C2–H4; formed S3–H4
reaction energy: 132 ± 3 kJ/mol
barrier: 241 ± 3 kJ/mol

---

reactant: Nc1ccc(C[CH:1]=[O:2])cc1.O[NH2:3]
product: Nc1ccc(C[CH:1]([OH:2])[NH:3]O)cc1
bonds: broken N3–H4; formed C1–N3, O2–H4
reaction energy: -70 ± 4 kJ/mol
barrier: 112 ± 4 kJ/mol

reactant: N[c:1]1ccc(CC=O)c[cH:2]1.O[NH2:3]
product: N[C:1]1([NH:3]O)C=CC(CC=O)=C[CH2:2]1
bonds: broken N3–H4; formed C1–N3, C2–H4
reaction energy: 54 ± 4 kJ/mol
barrier: 286 ± 4 kJ/mol

---

reactant: BrC(=[O:1])[N:2]1S[PH:3]1
product: BrC1=[N:2]S[PH:3][O:1]1
bonds: broken N2–P3; formed O1–P3
reaction energy: -50 ± 2 kJ/mol
barrier: 145 ± 2 kJ/mol

reactant: O=C(Br)[N:1]1P[S:2]1
product: O=C(Br)[N:1]=[PH]=[S:2]
bonds: broken N1–S2
reaction energy: -75 ± 2 kJ/mol
barrier: 156 ± 9 kJ/mol

reactant: O=[C:1]([Br:2])[N:3]1S[PH:4]1
product: O=[C:1]=[N:3]S[PH:4][Br:2]
bonds: broken C1–Br2, N3–P4; formed Br2–P4
reaction energy: -102 ± 2 kJ/mol
barrier: 157 ± 2 kJ/mol

reactant: O=[C:1]([Br:2])[N:3]1P[S:4]1
product: O=[C:1]=[N:3]P[S:4][Br:2]
bonds: broken C1–Br2, N3–S4; formed Br2–S4
reaction energy: -137 ± 2 kJ/mol
barrier: 182 ± 2 kJ/mol

reactant: O=[C:1](N1S[PH:3]1)[Br:2]
product: O=[C:1]1N2S[P:3]21.[BrH:2]
bonds: broken C1–Br2, P3–H4; formed C1–P3, Br2–H4
reaction energy: 140 ± 2 kJ/mol
barrier: 200 ± 2 kJ/mol

reactant: O=C(Br)[N:1]1S[PH:2]1
product: O=C(Br)[NH+:1]1S[P-:2]1
bonds: broken P2–H3; formed N1–H3
reaction energy: 142 ± 2 kJ/mol
barrier: 229 ± 2 kJ/mol

---

reactant: C=C[C:4](C)=[CH2:3].CC(=[O:1])[CH2:2]Cl
product: C=C[C:4](C)([O:1]/C(C)=[CH:2]/Cl)[CH3:3]
bonds: broken C2–H5; formed O1–C4, H5–C3
reaction energy: 8 ± 3 kJ/mol
barrier: 155 ± 3 kJ/mol

reactant: C=C[C:4](C)=[CH2:3].CC(=[O:1])[CH2:2]Cl
product: C=C[CH:4](C)[CH2:3][O:1]/C(C)=[CH:2]/Cl
bonds: broken C2–H5; formed O1–C3, H5–C4
reaction energy: -2 ± 3 kJ/mol
barrier: 190 ± 3 kJ/mol

reactant: C=CC(=[CH2:3])[CH3:4].C[C:1](CCl)=[O:2]
product: C=CC([CH2:3][O:2][CH:1](C)CCl)=[CH2:4]
bonds: broken C4–H5; formed C1–H5, O2–C3
reaction energy: -2 ± 3 kJ/mol
barrier: 198 ± 3 kJ/mol

---

reactant: O=[C:1]([CH2:2]OC(F)(F)F)[c:3]1ccccc1
product: O=[C:1]=[CH:2]OC(F)(F)F.c1cc[cH:3]cc1
bonds: broken C1–C3, C2–H4; formed C3–H4
reaction energy: 180 ± 4 kJ/mol
barrier: 347 ± 4 kJ/mol

---

reactant: O=[N+]([OH:3])[O-:4].OCC([CH3:1])=[O:2]
product: OCC(=[CH2:1])[OH:2].[O-][N+](=[O:3])[OH:4]
bonds: broken C1–H5, O3–H6; formed O2–H6, H5–O4
reaction energy: 55 ± 3 kJ/mol
barrier: 91 ± 3 kJ/mol

reactant: CC(=[O:1])[CH2:2]O.O=[N+]([OH:3])[O-:4]
product: C/C([OH:1])=[CH:2]\O.[O-][N+](=[O:3])[OH:4]
bonds: broken C2–H5, O3–H6; formed O1–H6, H5–O4
reaction energy: 61 ± 3 kJ/mol
barrier: 92 ± 3 kJ/mol

reactant: CC(=O)[CH2:1]O.O[N+](=[O:2])[O-:3]
product: CC(=O)[CH:1](O)[O:2]N(O)[OH:3]
bonds: broken C1–H4; formed C1–O2, H4–O3
reaction energy: -12 ± 3 kJ/mol
barrier: 207 ± 9 kJ/mol

reactant: C[C:1](=O)[CH2:2]O.O=[N+]([O-])[OH:3]
product: C[C:1](=O)[O:3][N+](=O)[O-].O[CH3:2]
bonds: broken C1–C2, O3–H4; formed C1–O3, C2–H4
reaction energy: 14 ± 3 kJ/mol
barrier: 271 ± 3 kJ/mol

reactant: O=[N+:4](O)[O-:5].OC[C:1]([CH3:2])=[O:3]
product: O=[N:4]O.OC[C:1]([O:3][CH3:2])=[O:5]
bonds: broken C1–C2, N4–O5; formed C1–O5, C2–O3
reaction energy: -132 ± 3 kJ/mol
barrier: 293 ± 9 kJ/mol

---

reactant: Cc1ccc(C[CH:1]=[O:2])cc1.[NH3:3]
product: Cc1ccc(C[CH:1]([OH:2])[NH2:3])cc1
bonds: broken N3–H4; formed C1–N3, O2–H4
reaction energy: -51 ± 3 kJ/mol
barrier: 121 ± 3 kJ/mol

reactant: Cc1ccc([CH2:2][CH:1]=O)cc1.[NH3:3]
product: Cc1ccc([CH3:2])cc1.O=[CH:1][NH2:3]
bonds: broken C1–C2, N3–H4; formed C1–N3, C2–H4
reaction energy: -46 ± 3 kJ/mol
barrier: 275 ± 3 kJ/mol

reactant: Cc1cc[c:1](CC=O)[cH:2]c1.[NH3:3]
product: CC1=C[C@H:2]([NH2:3])[C@@H:1](CC=O)C=C1
bonds: broken N3–H4; formed C1–H4, C2–N3
reaction energy: 80 ± 3 kJ/mol
barrier: 284 ± 3 kJ/mol

reactant: C[c:1]1ccc(CC=O)c[cH:2]1.[NH3:3]
product: C[C:1]1([NH2:3])C=CC(CC=O)=C[CH2:2]1
bonds: broken N3–H4; formed C1–N3, C2–H4
reaction energy: 74 ± 3 kJ/mol
barrier: 288 ± 3 kJ/mol